Isomers, calculated energies in kJ/mol (gas phase, no zero-point energy; best shapes found; from a machine-learned potential)

isomer,energy
C=CC(Cl)(C=O)C(C)C,0
CC(C)/C(Cl)=C\C=C\O,7 ± 3
CC(C)[C@]1(Cl)C=C[C@@H]1O,54 ± 3

---

isomer,energy
C[C@H](N)[C@@]12C[C@]1(C)[C@@](C)(F)O2,0
C[C@H](F)O[C@]12C[C@@]1(C)N[C@H]2C,46 ± 3
C=C1C[C@]1(O[C@H](C)F)[C@H](C)N,56 ± 3
C[C@H](N)[C@@]12C[C@H]1CC[C@H](F)O2,103 ± 3

---

isomer,energy
O=C1SCCC=C1Cl,0
O=C1CCSC=C1Cl,5 ± 2
O=C1CS[C@H]2C[C@@]12Cl,66 ± 2
O=C=C(Cl)C1CCS1,137 ± 2
[O+]#C/C(Cl)=C\CC[S-],300 ± 9

---

isomer,energy
C/C=C1/C=NC=C1C,0
C=C1C=NC=C1CC,12 ± 9
CC1=CN=CC12CC2,37 ± 9
CCC1=CC1(C)C#N,125 ± 9
CCC1=CN=C=C1C,276 ± 9

---

isomer,energy
C/C=C\C(=C\N)C(=O)CO,0
C=C/C=C(\CN)C(=O)CO,52 ± 3
[O-]/C(CO)=C1/C=CC[NH2+]C1,128 ± 3

---

isomer,energy
C=C/C=C(/C(=O)F)[N+](=O)[O-],0
O=C(F)C1=[N+]([O-])OCC=C1,2 ± 3
O=C(F)C1=[N+]([O-])O[C@H]2C[C@@H]12,34 ± 3

---

isomer,energy
N/C=C(\C=O)C1CC1,0
C=C/C=C(/C=O)CN,8 ± 2
C/C=C\C1(C=O)CN1,65 ± 2
C=CCC1(C=O)CN1,67 ± 2
[O-]/C=C1/C=CC[NH2+]C1,93 ± 2
C=C=C/C(=C\O)CN,96 ± 2
NC/C(=C/O)C1C=C1,207 ± 2
C=C=C/C(=C\[O-])C[NH3+],214 ± 2

---

isomer,energy
NN1CCCC1=O,0
NN1CCC=C1O,102 ± 2
N/N=C/CCC=O,108 ± 2
N[NH+]1CCC=C1[O-],160 ± 2
[NH3+]N1[CH-]CCC1=O,323 ± 2
N=NCCC[C]O,349 ± 2

---

isomer,energy
CC(C)C(=N)C(C)(C)C,0
CC(C)C1NCC1(C)C,59 ± 3
C=C(C)CNCC(C)C,65 ± 3

---

isomer,energy
C=C/C=C(\N)C(=O)OC(F)(F)F,0
C/C=C\C(=N)C(=O)OC(F)(F)F,25 ± 4
NC1(C(=O)OC(F)(F)F)C=CC1,79 ± 4
C=CC1N/C1=C(\O)OC(F)(F)F,237 ± 4